Computed reactions, easiest found (gas phase, no zero-point energy; reactants and products apart; closed-shell steps only; from a machine-learned potential)

Reactant: CC(C)C1=NCN=NC1(C)F
Product: C=N/C(=C(\C)F)C(C)C.N#N
Barrier: 73 ± 3 kJ/mol
Reaction energy: -120 ± 3 kJ/mol

Reactant: CC(C)C1=NCN=NC1(C)F
Product: C=N/C(=C(/C)F)C(C)C.N#N
Barrier: 74 ± 3 kJ/mol
Reaction energy: -118 ± 3 kJ/mol

Reactant: CC(C)C1=NCN=NC1(C)F
Product: Cc1nncnc1C(C)C.F
Barrier: 196 ± 3 kJ/mol
Reaction energy: -61 ± 3 kJ/mol

Reactant: CC(C)C1=NCN=NC1(C)F
Product: CC(C)C1=N[CH-][NH+]=NC1(C)F
Barrier: 204 ± 3 kJ/mol
Reaction energy: -9 ± 3 kJ/mol

Reactant: CC(C)C1=NCN=NC1(C)F
Product: C=N/N=C(/C)F.CC(C)C#N
Barrier: 225 ± 3 kJ/mol
Reaction energy: 52 ± 3 kJ/mol

Reactant: CC(C)C1=NCN=NC1(C)F
Product: C.CC(C)c1ncnnc1F
Barrier: 243 ± 3 kJ/mol
Reaction energy: -23 ± 3 kJ/mol

---

Reactant: C#CCNC
Product: C[NH+]1C=[C-]C1
Barrier: 249 ± 1 kJ/mol
Reaction energy: 227 ± 1 kJ/mol

Reactant: C#CCNC
Product: C#C.C=NC
Barrier: 303 ± 1 kJ/mol
Reaction energy: 90 ± 2 kJ/mol

Reactant: C#CCNC
Product: C=C1CN1C
Barrier: 350 ± 9 kJ/mol
Reaction energy: 16 ± 1 kJ/mol

---

Reactant: ClC[C@H]1CCC[C@@H]1Cl
Product: Cl.ClCC1=CCCC1
Barrier: 229 ± 2 kJ/mol
Reaction energy: 73 ± 2 kJ/mol

Reactant: ClC[C@H]1CCC[C@@H]1Cl
Product: Cl.ClCC1C=CCC1
Barrier: 235 ± 2 kJ/mol
Reaction energy: 77 ± 2 kJ/mol

Reactant: ClC[C@H]1CCC[C@@H]1Cl
Product: ClC[C@H]1CC[C@@H]1CCl
Barrier: 339 ± 2 kJ/mol
Reaction energy: 81 ± 2 kJ/mol

---

Reactant: C=C/C=C/C.c1ccncc1
Product: C[C@H]1C=CC[C@H]2C=CC=N[C@@H]12
Barrier: 156 ± 4 kJ/mol
Reaction energy: -38 ± 3 kJ/mol

Reactant: C=C/C=C/C.c1ccncc1
Product: CC/C=C\Cc1ccccn1
Barrier: 194 ± 9 kJ/mol
Reaction energy: -91 ± 3 kJ/mol

Reactant: C=C/C=C/C.c1ccncc1
Product: C=CC(C=C)C1C=NC=CC1
Barrier: 225 ± 3 kJ/mol
Reaction energy: 68 ± 3 kJ/mol

Reactant: C=C/C=C/C.c1ccncc1
Product: CC/C=C/Cc1cccnc1
Barrier: 314 ± 3 kJ/mol
Reaction energy: -88 ± 3 kJ/mol